Calculated relative energies of isomers, kcal/mol (gas phase, no zero-point energy; best shapes found; machine-learned potential, ±0.6 kcal/mol)

CC(=O)[C@@H]1C[C@H](C)CN1  0
CCCC1=NCOC1C  7
C=NC(CCC)C(C)=O  14
CCCC1=C(C)OCN1  15

CC(CSN=O)C(N)=O  0
CC(COC(N)=S)N=O  15
CC(CO)C(=N)SN=O  25
C[C@@H]1CO[C@@]1(N)SN=O  37